[1,3] hydrogen shift: 25 computed examples (electronic energies, gas phase; closed-shell steps only; machine-learned potential)

(reaction energy, barrier; kcal/mol)
F/C=C1\C=CNC1>>FCc1cc[nH]c1  -22.3 ± 0.5  68.2 ± 0.5
N=C1CC(=O)C(Cl)C1>>N=C1CC(O)=C(Cl)C1  +4.8 ± 0.6  78.8 ± 0.6
CC(=O)CN(C)S>>C=C(O)CN(C)S  +11.8 ± 0.5  70.4 ± 0.5
C=C(O)[C@]1(N)CC[C@H]1C>>CC(=O)[C@]1(N)CC[C@H]1C  -9.6 ± 0.6  59.4 ± 0.6
CC(=O)N(F)SN>>C=C(O)N(F)SN  +19.9 ± 0.5  69.2 ± 0.5
CC/C=[NH+]\[BH2-]O>>CC/C=N\[BH2-][OH2+]  +20.8 ± 0.4  29.0 ± 0.4
OC1=C(CS)NCCC1>>OC1=C([CH-]S)[NH2+]CCC1  +48.4 ± 0.6  69.7 ± 0.6
N=C1CNO1>>NC1=CNO1  +15.2 ± 0.4  90.6 ± 0.4
C=C(N)C(C)(F)/C=C/N(C)O>>CC(=N)C(C)(F)/C=C/N(C)O  -4.5 ± 0.8  63.2 ± 0.8
CCC(O)(S)NC>>CCC(O)([S-])[NH2+]C  +9.7 ± 0.5  25.0 ± 0.5
C=C(CN=S)C(C)=O>>C=C(/C=N/S)C(C)=O  -19.3 ± 2.1  50.0 ± 2.1
NC(N)CCl>>NC([NH3+])[CH-]Cl  +59.1 ± 0.4  67.6 ± 0.3
CC(=C=C=S)C1CN1N>>C/C(C#C[S-])=C1/CN1[NH3+]  +50.5 ± 0.6  57.2 ± 0.7
CC[C@]1(O)OC=N[C@H]1O>>CC[C@]1(O)OC=[NH+][C@H]1[O-]  +21.6 ± 0.6  44.9 ± 0.6
C[C@H]1C[C@@H](F)C[C@@H]1C=O>>C[C@H]1C[C@@H](F)C/C1=C/O  +8.3 ± 0.6  74.5 ± 0.7
BNC(=C)O/C(COC)=N\O>>BNC(=C)O/C(=C\OC)NO  +14.4 ± 0.8  64.7 ± 0.8
CCC(S)CNPC>>CC[C-](S)C[NH2+]PC  +64.8 ± 0.6  68.7 ± 0.6
C=C=NOCCN(O)CC>>C=C=NO[CH-]C[NH+](O)CC  +65.3 ± 0.8  70.1 ± 0.8
OC1=NC(O)NC1>>O=C1CNC(O)N1  -12.0 ± 0.5  42.0 ± 0.5
CNCC(=O)CC=N>>CNCC(=O)/C=C\N  -10.8 ± 0.6  55.9 ± 0.6
NC(=O)OC1(F)C=CCO1>>N=C(O)OC1(F)C=CCO1  +19.3 ± 0.7  52.4 ± 0.7
CC(=O)C(Cl)=C=C=C=O>>C=C(O)C(Cl)=C=C=C=O  +12.6 ± 0.6  68.6 ± 0.6
C=C(C)C(S)C(=N)O>>C=C(C)/C(S)=C(\N)O  +1.7 ± 0.6  86.9 ± 0.6
C=CC(CF)C(=O)F>>C=C/C(CF)=C(/O)F  +17.3 ± 0.6  74.9 ± 0.6
N=C1CC(=O)C(Cl)C1>>N=C1C=C(O)C(Cl)C1  +0.7 ± 0.6  70.1 ± 0.6